Lowest calculated barriers found (gas phase, electronic energies; products apart, ions in contact; closed-shell steps only; from a machine-learned potential)

Start: C=NC(O)ON(C)N
* C=NC(O)O.CN=N, barrier 31.2 ± 0.6 kcal/mol   reaction energy -14.6 ± 0.6 kcal/mol
* CN=O.NC/N=C/O, barrier 34.6 ± 0.6 kcal/mol   reaction energy 1.3 ± 0.6 kcal/mol
* C=N.CN(N)OC=O, barrier 43.6 ± 0.6 kcal/mol   reaction energy 5.4 ± 0.6 kcal/mol
* C=NC([O-])O.CN=[NH2+], barrier 46.6 ± 2.1 kcal/mol   reaction energy 44.0 ± 2.1 kcal/mol  (dissociation)
* C=NC=O.CN(N)O, barrier 49.5 ± 0.6 kcal/mol   reaction energy 11.8 ± 0.6 kcal/mol
* CN1NCNC(O)O1, barrier 49.9 ± 0.6 kcal/mol   reaction energy -9.2 ± 0.6 kcal/mol

Start: CCS[C@H]1SC(=O)[C@H]1C
* C/C=C\SCC.O=C=S, barrier 35.8 ± 0.6 kcal/mol   reaction energy 0.4 ± 0.6 kcal/mol  (retro-[2+2] cycloaddition)
* CCSC(=O)C(C)C=S, barrier 42.2 ± 0.6 kcal/mol   reaction energy 4.6 ± 0.6 kcal/mol
* CC=C=O.CCSC=S, barrier 54.9 ± 0.6 kcal/mol   reaction energy 36.2 ± 0.7 kcal/mol  (retro-[2+2] cycloaddition)
* CCSC(S)C(C)=C=O, barrier 63.1 ± 0.7 kcal/mol   reaction energy 20.1 ± 0.6 kcal/mol
* CCS[C@H]1S[C@H]1C.[C-]#[O+], barrier 71.9 ± 2.1 kcal/mol   reaction energy 15.0 ± 0.6 kcal/mol  (loss of carbon monoxide)
* CCSC(=S)C(C)C=O, barrier 72.2 ± 0.6 kcal/mol   reaction energy 6.0 ± 0.6 kcal/mol
* CCSC1SC(O)=C1C, barrier 86.1 ± 0.6 kcal/mol   reaction energy 21.4 ± 0.6 kcal/mol  ([1,3] hydrogen shift)

Start: C=NC(C)CCF
* C/C=N/C.C=CF, barrier 60.3 ± 0.5 kcal/mol   reaction energy 23.4 ± 0.5 kcal/mol
* C=CC(C)N=C.F, barrier 64.0 ± 0.5 kcal/mol   reaction energy 14.8 ± 0.5 kcal/mol  (loss of hydrogen fluoride)
* C#N.CCCCF, barrier 78.8 ± 2.1 kcal/mol   reaction energy 4.0 ± 0.5 kcal/mol  (loss of hydrogen cyanide)
* C[C@H]1C[C@H](F)CN1, barrier 94.8 ± 0.5 kcal/mol   reaction energy -13.3 ± 0.5 kcal/mol

Start: CCN/C(=C/F)C(C)CF
* C=C.CC(CF)C(=N)CF, barrier 55.2 ± 0.7 kcal/mol   reaction energy 14.7 ± 0.7 kcal/mol  (loss of ethylene)
* CC/N=C(/CF)C(C)CF, barrier 57.6 ± 0.7 kcal/mol   reaction energy -4.1 ± 0.7 kcal/mol  ([1,3] hydrogen shift)
* C=C(C)/C(=C\F)NCC.F, barrier 61.0 ± 0.7 kcal/mol   reaction energy 10.8 ± 0.7 kcal/mol  (loss of hydrogen fluoride)
* C=C.CC(CF)/C(N)=C\F, barrier 77.3 ± 0.7 kcal/mol   reaction energy 20.3 ± 0.7 kcal/mol  (loss of ethylene)
* C.C=N/C(=C/F)C(C)CF, barrier 107.1 ± 0.7 kcal/mol   reaction energy 17.1 ± 0.7 kcal/mol  (loss of methane)
* CCN/C(=C/F)CCCF, barrier 142.8 ± 0.8 kcal/mol   reaction energy -0.6 ± 0.7 kcal/mol